Calculated barriers for different R in [R]c1ccn[nH]1 ([1,5] hydrogen shift) (electronic energies, gas phase; closed-shell steps only; lowest routes found)

R = trimethylsilyl: C[Si](C)(C)c1ccn[nH]1 → C[Si](C)(C)C1C=CN=N1

| R | barrier (kJ/mol) | reaction energy (kJ/mol) |
|---|---|---|
| oxiranyl | 239 ± 2 | 125 ± 2 |
| 2-hydroxyethyl | 238 ± 2 | 125 ± 2 |
| 4-cyanophenyl | 235 ± 4 | 133 ± 4 |
| fluoro | 241 ± 2 | 122 ± 2 |
| difluoromethyl | 241 ± 2 | 114 ± 2 |
| amino | 234 ± 2 | 123 ± 2 |
| ethynyl | 243 ± 2 | 141 ± 2 |
| trimethylsilyl | 225 ± 3 | 100 ± 3 |
| cyano | 248 ± 2 | 138 ± 2 |
| acetyl | 247 ± 2 | 140 ± 2 |
| formyl | 249 ± 2 | 144 ± 2 |
| dimethylphosphino | 231 ± 2 | 115 ± 2 |
| 4-chlorophenyl | 235 ± 4 | 133 ± 4 |
| 2-oxopropyl | 227 ± 3 | 117 ± 3 |
| dihydroxyboryl | 243 ± 2 | 121 ± 2 |
| carbamoyl | 236 ± 3 | 126 ± 2 |
| isopropyl | 224 ± 2 | 116 ± 2 |
| propynyl | 242 ± 2 | 142 ± 2 |
| acetamido | 247 ± 3 | 137 ± 3 |
| methoxy | 247 ± 2 | 134 ± 2 |
| methyl | 227 ± 2 | 119 ± 2 |
| hydroxymethyl | 230 ± 2 | 113 ± 2 |
| dimethylamino | 227 ± 2 | 124 ± 2 |
| carboxy | 253 ± 2 | 145 ± 2 |
| cyclopropyl | 233 ± 2 | 122 ± 2 |
| trifluoromethyl | 238 ± 3 | 115 ± 3 |
| cyanomethyl | 238 ± 2 | 115 ± 2 |
| methoxycarbonyl | 252 ± 3 | 144 ± 3 |
| methylthio | 235 ± 2 | 115 ± 2 |
| aminomethyl | 238 ± 2 | 123 ± 2 |
| silyl | 226 ± 2 | 106 ± 2 |
| mercapto | 240 ± 2 | 124 ± 2 |
| chloro | 241 ± 2 | 123 ± 2 |
| fluoromethyl | 235 ± 2 | 118 ± 2 |
| tert-butyl | 226 ± 3 | 116 ± 3 |
| 4-methoxyphenyl | 232 ± 4 | 134 ± 4 |
| acetoxy | 235 ± 3 | 123 ± 3 |
| H | 228 ± 2 | 114 ± 1 |
| hydroxy | 245 ± 2 | 131 ± 2 |
| methylsulfinyl | 240 ± 2 | 110 ± 2 |
| trifluoromethoxy | 246 ± 3 | 122 ± 3 |
| bromo | 238 ± 2 | 116 ± 2 |
| chloromethyl | 231 ± 2 | 116 ± 2 |
| ethyl | 225 ± 2 | 117 ± 2 |